Calculated reactions, lowest barriers found (electronic energies, gas phase; reactants and products apart; ±0.9 kcal/mol)

reaction, reaction energy, barrier (kcal/mol)
CC/C(N)=N\F.OCc1ccno1 >> CCC(=N)N(F)C1C=C(CO)ON1  +19.6  35.5
CC/C(N)=N\F.OCc1ccno1 >> C=O.CC/C(N)=N\F.c1cnoc1  +20.5  66.7